Loss of hydrogen bromide, calculated (electronic energies, gas phase; products apart; closed-shell steps only; from a machine-learned potential)

(barrier, reaction energy; kcal/mol)
CC(CBr)C1CC1 | Br.C=C(C)C1CC1 | 57.2 ± 0.5 | +19.8 ± 0.5
CC/N=C(\Br)NCO | Br.CCN=C=NCO | 28.8 ± 0.6 | +26.2 ± 0.6
O=CC(S)Br | Br.O=CC=S | 42.4 ± 0.4 | +17.9 ± 0.4
C=C1[C@@H](Br)[C@@]1(C)O | Br.C=C=CC(C)=O | 29.2 ± 0.5 | -5.3 ± 0.6
C[C@@]1(Br)CCCC[C@H]1CBr | Br.C=C1CCCCC1CBr | 46.3 ± 0.7 | +22.6 ± 0.8
CSSC(Br)(Br)C1CCS1 | Br.CSS/C(Br)=C1/CCS1 | 41.8 ± 0.7 | +12.5 ± 0.8
CSSC(Br)(Br)C1CCS1 | Br.CSS/C(Br)=C1\CCS1 | 47.6 ± 0.7 | +12.4 ± 0.8
C=C(Br)C(Br)OC | Br.C=C=C(Br)OC | 76.5 ± 0.5 | +35.5 ± 0.5
CCOC(O)(Br)C(C)(C)CC | Br.CCOC(=O)C(C)(C)CC | 11.9 ± 0.8 | -5.5 ± 0.8
C=C(Br)C(Br)OC | Br.C#CC(Br)OC | 76.6 ± 0.5 | +35.1 ± 0.5
C=C([C@H](C)Br)[C@@H](F)Br | Br.C=CC(=C)C(F)Br | 50.6 ± 0.6 | +19.0 ± 0.6
C=C=C(Br)/C(N)=N\CC | Br.C=C=C=C(N)/N=C/C | 50.6 ± 2.1 | +24.2 ± 0.7